Calculated reactions (electronic energies, gas phase; closed-shell steps only)

reaction, barrier (kcal/mol)
C=CC(F)(Br)CN>>NC/C(F)=C/CBr  47 ± 2
C=CC(F)(Br)CN>>Br.C=C/C(F)=C\N  47 ± 1
C=CC(F)(Br)CN>>C/C=C(\F)Br.C=N  57 ± 1
C=CC(F)(Br)CN>>C/C=C(/F)Br.C=N  62 ± 1
C=CC(F)(Br)CN>>C=C=C(Br)CN.F  78 ± 1
C=CC(F)(Br)CN>>C[C@@H]1NC[C@@]1(F)Br  78 ± 1
O=[N+]([O-])c1ncccn1>>O=NOc1ncccn1  50 ± 1
O=[N+]([O-])c1ncccn1>>O=NOC1C=CN=C=N1  90 ± 1
C#CCc1ccnc(CCO)n1>>C#CCc1ccnc(C)n1.C=O  94 ± 1